Calculated reactions (gas phase, electronic energies; closed-shell steps only; from a machine-learned potential, ±0.6 kcal/mol)

NC#CC1=CCSC1
  C=C(C#CN)CC=S   barrier 66.4 kcal/mol
  N=C=C=C1CCSC1   barrier 67.4 kcal/mol  ([1,5] hydrogen shift)
  N=C=CC1=CCSC1   barrier 72.3 kcal/mol